[1,4] hydrogen shift, calculated (gas phase, no zero-point energy; closed-shell steps only)

reaction energy, barrier in kJ/mol
OC(=S)NC(P)C=S → O/C(S)=[NH+]/C(P)=C\[S-]: +109 ± 2, 134 ± 2
C=CC(C#CO)(N=N)PN → C=CC(C#CO)([N-]N)P=[NH2+]: +139 ± 9, 168 ± 9
O=C(O)C1BC1 → OC(=[OH+])C1[BH-]=C1: +115 ± 2, 138 ± 2
NC/C(N=O)=N/N → N=[N+]=C(CN)N[O-]: +5 ± 9, 91 ± 9
CN(C)[C@H]1C(=O)NC(=O)[C@@H]1Cl → C[NH+](C)[C@H]1C(=O)N=C([O-])[C@@H]1Cl: +100 ± 3, 225 ± 3
C=C/C(O)=C(F)\C(Br)=C(\C)S → C/C=C([O-])/C(F)=C(/Br)C(C)=[SH+]: +150 ± 3, 236 ± 3
C=C/C(CC)=N/OPS → C=C/C(CC)=[NH+]/OP[S-]: +59 ± 3, 78 ± 3
CNC#C/N=C/OC → C=[NH+]/[C-]=C/N=C/OC: +99 ± 2, 231 ± 2
C/C(=C\F)NC(C)C → C/C(CF)=[NH+]/[C-](C)C: +116 ± 2, 211 ± 2
C=CC#CC(=O)SS → C=CC#CC(O)=S=S: +16 ± 2, 33 ± 2
CN(N)C#CCOC(N)(O)[SiH3] → C[N+](=N)/[C-]=C/COC(N)(O)[SiH3]: +45 ± 3, 251 ± 3
CC1(F)NN1C(=N)/N=C\Cl → CC1(F)[N-]N1C(N)=[N+]=CCl: +90 ± 3, 138 ± 3